Loss of carbon dioxide: 5 computed examples (gas phase, no zero-point energy; products apart; closed-shell steps only; ±0.6 kcal/mol)

(barrier, reaction energy; kcal/mol)
CSCC(=O)C(=O)CC(=O)O → C=C(O)C(=O)CSC.O=C=O: 32.2, -2.5
O=C(O)CCC(=O)C(=O)CS → CCC(=O)C(=O)CS.O=C=O: 79.1, -4.2
O=C(O)C(=O)CC[SiH3] → O=C=O.O=CCC[SiH3]: 79.1, -4.5
CC(=O)CC(=O)C(=O)CCC(=O)O → CCC(=O)C(=O)CC(C)=O.O=C=O: 80.1, -5.3
COCC(=O)C(=O)CCC(=O)O → CCC(=O)C(=O)COC.O=C=O: 81.2, -4.2